Calculated reactions, lowest barriers found (electronic energies, gas phase; reactants and products apart; closed-shell steps only; machine-learned potential)

# NCP1C=NC(=O)C1
- C=N.O=C1CP=CN1: barrier 35.7 ± 0.6 kcal/mol; ΔE 12.2 ± 0.6 kcal/mol
- O=C1CP2CNC2N1: barrier 43.4 ± 0.6 kcal/mol; ΔE -5.8 ± 0.6 kcal/mol
- OC12CP(C=N1)CN2: barrier 45.4 ± 0.6 kcal/mol; ΔE 1.0 ± 0.6 kcal/mol
- N=CP1CNC(=O)C1: barrier 52.1 ± 0.6 kcal/mol; ΔE -10.2 ± 0.6 kcal/mol
- NC/P=C/N=C1\CO1: barrier 70.6 ± 0.6 kcal/mol; ΔE 57.9 ± 0.6 kcal/mol
- NCP1=CN=C(O)C=1: barrier 71.3 ± 0.6 kcal/mol; ΔE 7.0 ± 0.6 kcal/mol


# CC/C(=C\C(C)N)CO
- CC[C@]1(C[C@@H](C)N)CO1: barrier 67.7 ± 0.6 kcal/mol; ΔE 7.2 ± 0.6 kcal/mol
- C.C/C=C(/C=C\N)CO: barrier 83.0 ± 0.6 kcal/mol; ΔE 10.9 ± 0.6 kcal/mol
- CC[C@H](CO)[C@H]1N[C@H]1C: barrier 84.6 ± 0.6 kcal/mol; ΔE 10.9 ± 0.6 kcal/mol
- C=O.CC/C=C\C(C)N: barrier 88.9 ± 0.6 kcal/mol; ΔE 20.1 ± 0.6 kcal/mol


# CC1CCCCN1C(=N)F
- CC1CCCCN1C#N.F: barrier 45.9 ± 0.7 kcal/mol; ΔE 11.9 ± 0.7 kcal/mol
- C=CCCCC/N=C(/N)F: barrier 63.5 ± 0.7 kcal/mol; ΔE 19.9 ± 0.7 kcal/mol
- C=CCCC(C)/N=C(\N)F: barrier 68.3 ± 0.7 kcal/mol; ΔE 18.0 ± 0.7 kcal/mol
- C/C=C/CCC/N=C(/N)F: barrier 73.1 ± 0.7 kcal/mol; ΔE 17.6 ± 0.7 kcal/mol


# C=C(S)C(C)=N.C=CN=C=O
- CC(=N)C(=S)CC(C)N=C=O: barrier 23.7 ± 0.8 kcal/mol; ΔE -25.0 ± 0.8 kcal/mol
- C=CNC(=O)CC(=S)C(C)=N: barrier 25.3 ± 0.8 kcal/mol; ΔE -20.4 ± 0.8 kcal/mol
- C=C(SC(C)N=C=O)C(C)=N: barrier 41.0 ± 0.8 kcal/mol; ΔE -21.9 ± 0.8 kcal/mol


# C#C[SiH2]C.NCOC=C=O
- C[SiH]=C=CC(C=O)OCN: barrier 45.1 ± 0.7 kcal/mol; ΔE -10.4 ± 0.7 kcal/mol
- C[SiH2]/C=C/NCOC=C=O: barrier 47.1 ± 0.7 kcal/mol; ΔE -28.4 ± 0.7 kcal/mol


# C=C(CN)[C@H]1S[C@@H]1C
- CC1C=C(CN)CS1: barrier 48.5 ± 2.1 kcal/mol; ΔE -14.9 ± 0.6 kcal/mol
- C=C([CH-]/[S+]=C\C)CN: barrier 57.9 ± 0.6 kcal/mol; ΔE 34.5 ± 0.6 kcal/mol
- C=C(CN)/C(S)=C/C: barrier 58.4 ± 2.1 kcal/mol; ΔE 2.4 ± 0.6 kcal/mol
- CC(=S)/C=C(\C)CN: barrier 59.1 ± 2.1 kcal/mol; ΔE -1.9 ± 0.6 kcal/mol
- C=C(CN)C(C)C=S: barrier 62.2 ± 2.1 kcal/mol; ΔE 5.2 ± 0.6 kcal/mol
- C=CC(S)C(=C)CN: barrier 62.4 ± 0.6 kcal/mol; ΔE 8.6 ± 0.6 kcal/mol


# BrC#CC1CN1.CC=C=C=CO
- CC=C=C(C=O)/C(=C/Br)C1CN1: barrier 25.6 ± 0.9 kcal/mol; ΔE -63.4 ± 0.8 kcal/mol
- C[C@H]1C#C[C@@H](O)C([C@H]2CN2)=C1Br: barrier 28.2 ± 0.9 kcal/mol; ΔE -34.7 ± 0.9 kcal/mol


# CN(C)OC(CC=S)NN
- CN(C)O.N/N=C/CC=S: barrier 47.9 ± 0.7 kcal/mol; ΔE 11.6 ± 0.7 kcal/mol
- CN(C)OC1(NN)CCS1: barrier 48.0 ± 0.7 kcal/mol; ΔE -6.3 ± 0.7 kcal/mol
- C=NC.NNC(O)CC=S: barrier 58.5 ± 0.7 kcal/mol; ΔE -16.6 ± 0.7 kcal/mol
- CN(C)OC(/C=C/S)NN: barrier 66.1 ± 0.7 kcal/mol; ΔE 3.1 ± 0.7 kcal/mol


# C/N=C(/C)n1ccnc1
- C/N=C(/C)C1N=CC=N1: barrier 44.3 ± 0.6 kcal/mol; ΔE 16.1 ± 0.6 kcal/mol
- C/N=C(/C)C1C=NC=N1: barrier 46.1 ± 0.6 kcal/mol; ΔE 16.0 ± 0.6 kcal/mol
- C=N/C(C)=[N+]1/[CH-]C=NC1: barrier 54.1 ± 0.6 kcal/mol; ΔE 36.8 ± 0.7 kcal/mol
- C=C(NC)n1ccnc1: barrier 62.2 ± 0.6 kcal/mol; ΔE 3.2 ± 0.6 kcal/mol
- C=N/C(C)=[N+]1\[CH-]C=NC1: barrier 63.8 ± 0.6 kcal/mol; ΔE 39.4 ± 0.7 kcal/mol
- C1=NC=NC1.C=C=NC: barrier 64.6 ± 0.7 kcal/mol; ΔE 46.9 ± 0.6 kcal/mol


# C=C(C)C/C(Cl)=C(/C)Cl
- C=C(Cl)C1(Cl)CC1(C)C: barrier 66.8 ± 0.7 kcal/mol; ΔE 9.1 ± 0.6 kcal/mol
- C=C1C[C@H](Cl)[C@](C)(Cl)C1: barrier 67.5 ± 2.1 kcal/mol; ΔE -16.0 ± 0.6 kcal/mol
- C=C=C(Cl)CC(=C)C.Cl: barrier 74.3 ± 0.7 kcal/mol; ΔE 33.5 ± 0.6 kcal/mol


# O=CC1=C(Cl)SCON1
- C=O.N=C(C=O)C(=S)Cl: barrier 16.2 ± 0.6 kcal/mol; ΔE -4.5 ± 0.7 kcal/mol
- N/C(C=O)=C(/Cl)SC=O: barrier 55.9 ± 0.6 kcal/mol; ΔE -40.5 ± 0.7 kcal/mol


# CS[C@]1(C)O[C@]1(C)N
- CSC(C)(N)C(C)=O: barrier 23.9 ± 0.6 kcal/mol; ΔE -18.1 ± 0.6 kcal/mol
- C[SH+][C-](C)OC(C)=N: barrier 65.7 ± 0.6 kcal/mol; ΔE 52.5 ± 0.6 kcal/mol